Computed reactions, easiest found (electronic energies, gas phase; reactants and products apart; closed-shell steps only; from a machine-learned potential)

Reactions of C=N[C@H]1CSC[C@@H]1C
→ C=CCSC/C=N/C: energy change 73 ± 2 kJ/mol, barrier 238 ± 2 kJ/mol
→ C1C[C@H]2CSC[C@@H]2N1: energy change -19 ± 2 kJ/mol, barrier 407 ± 2 kJ/mol

* * *

Reactions of C=C(C)CC(F)=C=C(C)Cl
→ C/C(Cl)=C1/C[C@]2(C)C[C@]12F: energy change -13 ± 3 kJ/mol, barrier 137 ± 3 kJ/mol
→ C=C=C=C(F)CC(=C)C.Cl: energy change 106 ± 3 kJ/mol, barrier 234 ± 3 kJ/mol  (loss of hydrogen chloride)
→ C=C(Cl)C#CCC(=C)C.F: energy change 48 ± 3 kJ/mol, barrier 276 ± 3 kJ/mol  (loss of hydrogen fluoride)
→ C=C(C)C=C=C=C(C)Cl.F: energy change 50 ± 3 kJ/mol, barrier 279 ± 3 kJ/mol  (loss of hydrogen fluoride)

* * *

Reactions of C=NNCCl.CN(C)C(O)=S
→ CN(C)C(=O)SCNNCCl: energy change -82 ± 3 kJ/mol, barrier 37 ± 3 kJ/mol  (addition)
→ CN(C)C(=S)N(CO)NCCl: energy change -25 ± 3 kJ/mol, barrier 279 ± 3 kJ/mol

* * *

Reactions of CC/C(=C/[SiH3])OCO
→ C=O.CCC(=O)C[SiH3]: energy change 9 ± 2 kJ/mol, barrier 121 ± 2 kJ/mol  (loss of formaldehyde)
→ C=O.CC/C(O)=C/[SiH3]: energy change 48 ± 2 kJ/mol, barrier 201 ± 2 kJ/mol  (loss of formaldehyde)
→ CC=C=C[SiH3].OCO: energy change 112 ± 2 kJ/mol, barrier 343 ± 2 kJ/mol

* * *

Reactions of CN=C1COC1
→ C=C=NC.C=O: energy change 60 ± 2 kJ/mol, barrier 227 ± 9 kJ/mol  (retro-[2+2] cycloaddition)
→ CN1CC12CO2: energy change 100 ± 2 kJ/mol, barrier 324 ± 2 kJ/mol
→ CNC1=COC1: energy change 41 ± 2 kJ/mol, barrier 372 ± 2 kJ/mol  ([1,3] hydrogen shift)

* * *

Reactions of NP/C=C1\NO1
→ N/P=C/C(N)=O: energy change -344 ± 2 kJ/mol, barrier 39 ± 2 kJ/mol
→ [O-]C1=CP[NH2+]N1: energy change -93 ± 2 kJ/mol, barrier 47 ± 2 kJ/mol  ([1,5] shift of a group)
→ N=[PH]=CC(N)=O: energy change -235 ± 2 kJ/mol, barrier 59 ± 9 kJ/mol
→ NP[C@H]1[C@@H]2ON21: energy change 74 ± 2 kJ/mol, barrier 304 ± 2 kJ/mol